Computed reactant, transition state and product (gas phase, electronic energies; from a machine-learned potential, ±2 kJ/mol)

CC#COC(F)(F)F → C=C[C]OC(F)(F)F ([1,2] hydrogen shift)

Reactant (Å):
C 0.246 -0.559 0.053
C -0.922 -0.458 0.304
C -2.341 -0.329 0.623
O 1.536 -0.732 -0.202
C 2.193 0.391 -0.635
F 2.114 1.375 0.246
F 1.708 0.827 -1.786
F 3.452 0.050 -0.795
H -2.515 0.546 1.245
H -2.684 -1.206 1.168
H -2.937 -0.235 -0.281

Transition state (Å), 298 kJ/mol above it:
C -0.038 0.272 -0.230
C -1.174 -0.035 0.295
C -2.556 -0.136 0.491
O 1.092 -0.477 -0.202
C 2.218 0.199 -0.571
F 2.465 1.227 0.227
F 2.142 0.653 -1.814
F 3.220 -0.656 -0.490
H -2.975 0.109 1.456
H -1.341 -0.928 1.047
H -3.202 -0.558 -0.268

Product (Å), at +91 kJ/mol:
C -0.161 0.255 -0.174
C -1.162 -0.410 0.642
C -2.411 0.069 0.559
O 0.993 -0.391 0.034
C 2.067 0.109 -0.690
F 2.315 1.364 -0.382
F 1.855 0.013 -1.986
F 3.111 -0.631 -0.367
H -3.231 -0.362 1.117
H -0.911 -1.257 1.274
H -2.614 0.911 -0.086

Bond lengths, start to saddle to product (Å; atoms in order): C3-H10 1.09, 1.55, 2.13; C2-H10 2.10, 1.18, 1.09